Calculated reactions, lowest barriers found (electronic energies, gas phase; relative to separate molecules; products apart, ions in contact; closed-shell steps only; machine-learned potential)

Start: CC(C)([C@H](N)O)[C@@H](O)S

| product | barrier (kcal/mol) | reaction energy (kcal/mol) |
|---|---|---|
| CC(C)(C=S)C(N)O.O | 41.8 ± 0.7 | 13.7 ± 0.6 |
| CC(C)(C=O)C(O)S.N | 44.0 ± 0.6 | 12.2 ± 0.6 |
| CC(C)(C=O)C(N)O.S | 44.8 ± 0.6 | 10.7 ± 0.6 |
| CC(C)(C=N)C(O)S.O | 62.4 ± 0.6 | 13.2 ± 0.6 |
| C[C@@H](O)[C@](C)(S)[C@H](N)O | 74.2 ± 0.6 | -1.6 ± 0.6 |
| CC(C)C(N)O.OC=S | 75.5 ± 0.7 | 13.2 ± 0.6 |
| CC(C)C(O)S.N=CO | 98.2 ± 0.6 | 12.8 ± 0.6 |

Start: C=NNCCF.CN1NCC1N

| product | barrier (kcal/mol) | reaction energy (kcal/mol) |
|---|---|---|
| CN1C(N)CN1CNNCCF | 49.6 ± 0.8 | -16.2 ± 0.9 |

Start: CC(C)=CN=S.CC(O)SCO

| product | barrier (kcal/mol) | reaction energy (kcal/mol) |
|---|---|---|
| CC(C)=CN(S)C(C)(O)SCO | 38.4 ± 2.2 | -23.2 ± 2.2 |
| CC(C)=C[N-]S.CC(O)/[S+]=C\O | 39.5 ± 2.2 | 31.1 ± 2.2 |